Computed reactions, easiest found (gas phase, no zero-point energy; relative to the pair in contact; closed-shell steps only; machine-learned potential, ±4 kJ/mol)

# O=C(Cc1ccco1)OO.[N-]=[N+]=[N-]
→ O=C(C[C@]12[N-]N=N[C@H]1C=CO2)OO: energy change 56 kJ/mol; Ea = 172 kJ/mol  ([3+2] cycloaddition)
→ O=C(C[C@]12N=N[N-][C@H]1C=CO2)OO: energy change 60 kJ/mol; Ea = 177 kJ/mol  ([3+2] cycloaddition)